Loss of ketene, calculated (gas phase, no zero-point energy; products apart; closed-shell steps only)

(barrier, reaction energy; eV)
C#CC(C(C)=O)C(NC)NC | C=C=CC(NC)NC.C=C=O | 3.02 ± 0.09 | 1.14 ± 0.03
CC(=O)OC(=O)CC(=O)Cl | C=C=O.CC(=O)OC(=O)Cl | 2.36 ± 0.03 | 1.46 ± 0.03
C=CCC(=O)CC=O | C=C=O.C=CCC=O | 2.95 ± 0.01 | 1.12 ± 0.01
CP(C)C(=O)CC(=O)Cl | C=C=O.CP(C)C(=O)Cl | 1.88 ± 0.03 | 1.00 ± 0.03
COC(=O)C(=O)CC=O | C=C=O.COC(=O)C=O | 2.97 ± 0.02 | 1.15 ± 0.02
O=C(F)CC(=O)[N+](=O)[O-] | C=C=O.O=NOC(=O)F | 1.85 ± 0.03 | 0.74 ± 0.03